Easiest reactions found, calculated (gas phase, no zero-point energy; relative to separate molecules; machine-learned potential, ±0.8 kcal/mol)

Reactant: C=P.CC(C)C1=CC(=O)OC1=O
Product: CC(C)C1=CC(=O)OPCC1=O
Barrier: 32.2 kcal/mol
Reaction energy: -21.6 kcal/mol

Reactant: C=P.CC(C)C1=CC(=O)OC1=O
Product: CC(C)C12C=C(OCP1)OC2=O
Barrier: 45.5 kcal/mol
Reaction energy: 34.6 kcal/mol

Reactant: C=P.CC(C)C1=CC(=O)OC1=O
Product: C=POC1C=C(C(C)C)C(=O)O1
Barrier: 46.4 kcal/mol
Reaction energy: -16.9 kcal/mol

Reactant: C=P.CC(C)C1=CC(=O)OC1=O
Product: C=POC(=O)/C(=C\C=O)C(C)C
Barrier: 51.5 kcal/mol
Reaction energy: -5.0 kcal/mol